Isomers by computed energy, eV (electronic energies, gas phase; best shapes found; machine-learned potential)

| isomer | energy |
|---|---|
| CC(O)(C#N)Oc1ccccc1 | 0.00 |
| CC1(C#N)O[C@@H]2C=CC=C[C@H]2O1 | 1.44 ± 0.04 |
| CC(O)=C=NC1C=CC=CC1=O | 2.09 ± 0.04 |

---

| isomer | energy |
|---|---|
| C=CC(=O)COC(F)(F)F | 0.00 |
| C=C/C(O)=C/OC(F)(F)F | 0.24 ± 0.03 |
| C=C/C(O)=C\OC(F)(F)F | 0.39 ± 0.03 |
| C=C=C(O)COC(F)(F)F | 1.05 ± 0.03 |
| FC(F)(F)OCC1=CCO1 | 1.16 ± 0.03 |

---

| isomer | energy |
|---|---|
| C=C(C)C#CC=N | 0.00 |
| CC(C)=C=C=C=N | 0.49 ± 0.02 |
| CC1=CC1=C=CN | 1.68 ± 0.02 |
| CC1=C=C=CNC1 | 1.85 ± 0.02 |

---

| isomer | energy |
|---|---|
| CC(=S)C1=C(C)COC1 | 0.00 |
| C=C(C(C)=S)C(C)C=O | 0.04 ± 0.03 |
| C=C1COC[C@@]12S[C@@H]2C | 0.26 ± 0.03 |
| CC1=C2COCC2(C)S1 | 0.57 ± 0.03 |
| CC1COC/C1=C1/CS1 | 0.61 ± 0.03 |
| C/C([S-])=C1/C[O+]=CC1C | 1.98 ± 0.03 |
| CC1=[S+]C/C1=C(/C)C[O-] | 2.57 ± 0.09 |

---

| isomer | energy |
|---|---|
| C=C(N)C#CC(C)C | 0.00 |
| CC(C)=C=C=C(C)N | 0.21 ± 0.02 |
| CC(N)=C=C1CC1C | 0.82 ± 0.02 |

---

| isomer | energy |
|---|---|
| N#C/C=C/C(=O)CF | 0.00 |
| N#C/C=C/C(O)=C\F | 0.36 ± 0.02 |
| N#CC=C=C(O)CF | 1.11 ± 0.02 |
| N#CC1C=C(CF)O1 | 1.33 ± 0.02 |
| N=C=C=CC(=O)CF | 1.69 ± 0.02 |
| N=C=C[C@@H]1C(=O)[C@H]1F | 2.36 ± 0.02 |

---

| isomer | energy |
|---|---|
| C=CC(O)(C#N)CN | 0.00 |
| C[C@@H]1O[C@@]1(C#N)CN | 0.41 ± 0.02 |
| C=CC1(O)CNC1=N | 0.64 ± 0.02 |

---

| isomer | energy |
|---|---|
| C=C(C)C(N)(N)C(C)=O | 0.00 |
| C=C(C)C(N)(N)CC=O | 0.20 ± 0.03 |
| C=C(C)C(N)(N)C1CO1 | 1.16 ± 0.03 |
| CC1(C)N[C@@]1(N)[C@H]1CO1 | 1.49 ± 0.03 |
| C=C(C)C(N)([NH3+])[C-]1CO1 | 4.07 ± 0.03 |

---

| isomer | energy |
|---|---|
| CC(O)(C#N)Cc1ccccc1 | 0.00 |
| N#C[C@@]1(O)CC2=CCC=C[C@@H]2C1 | 1.01 ± 0.04 |
| C[C@@]1(C#N)C[C@]2(C=CC=CC2)O1 | 1.79 ± 0.04 |

---

| isomer | energy |
|---|---|
| C#C/C=C(/C)C(N)=S | 0.00 |
| C=C=CC(=C)C(N)=S | 0.10 ± 0.02 |
| CC1=C(N)SC=C=C1 | 0.63 ± 0.02 |
| CC1=CC2=CSC12N | 1.56 ± 0.03 |
| CC1=CC#CSC1N | 1.68 ± 0.03 |